Calculated reactions, lowest barriers found (gas phase, electronic energies; relative to separate molecules; products apart, ions in contact; closed-shell steps only)

C=C(C)/C=N/C1=CC1N

| product | barrier (kcal/mol) | reaction energy (kcal/mol) |
|---|---|---|
| C=C(C)/C=N\[C]/C=C\N | 21.5 ± 0.7 | -14.1 ± 0.6 |
| C=C(C)C/N=C1/[C@H]2N[C@@H]12 | 94.6 ± 0.6 | 25.1 ± 0.6 |

CSCSC/C(F)=C/N

| product | barrier (kcal/mol) | reaction energy (kcal/mol) |
|---|---|---|
| C=C(F)CN.CSC=S | 47.3 ± 0.6 | 17.9 ± 0.6 |
| C=C(F)C(N)SC.C=S | 49.5 ± 0.7 | 32.3 ± 0.6 |
| CSCSC=C=CN.F | 72.5 ± 0.6 | 29.5 ± 0.7 |
| CSSCC/C(F)=C/N | 84.5 ± 2.2 | -6.0 ± 0.6 |

CC#C/C(N)=N\C(O)(Br)CO

| product | barrier (kcal/mol) | reaction energy (kcal/mol) |
|---|---|---|
| CC(O)=C=C(N)/N=C(/Br)CO | 54.0 ± 0.8 | 15.3 ± 0.8 |

C[C@@]1(C[C@]2(F)CCO2)CN1

| product | barrier (kcal/mol) | reaction energy (kcal/mol) |
|---|---|---|
| CC1(/C=C2\CCO2)CN1.F | 52.1 ± 0.7 | 21.1 ± 0.7 |
| C=C.CC1(CC(=O)F)CN1 | 62.6 ± 0.7 | -1.1 ± 0.7 |
| C/N=C(\C)CC1(F)CCO1 | 67.6 ± 0.7 | -11.0 ± 0.7 |
| C=C(F)CC1(C)CN1.C=O | 69.0 ± 0.7 | 20.7 ± 0.7 |
| C/N=C(/C)CC1(F)CCO1 | 69.4 ± 0.7 | -8.7 ± 0.7 |
| CC1(C/C(F)=C/CO)CN1 | 96.0 ± 0.7 | 2.2 ± 0.7 |

C=NC(C)(C)C(C)=O

| product | barrier (kcal/mol) | reaction energy (kcal/mol) |
|---|---|---|
| C=C1OCNC1(C)C | 49.4 ± 0.6 | 0.0 ± 0.6 |
| CC1(C)N2COC21C | 51.2 ± 0.6 | 31.6 ± 0.6 |
| CC1=NCOC1(C)C | 58.0 ± 0.6 | -10.3 ± 0.6 |
| C=C=O.CN=C(C)C | 67.7 ± 0.6 | 23.7 ± 0.6 |
| C=NC(C)(C)C(=C)O | 69.6 ± 0.6 | 10.6 ± 0.6 |
| CC1OC=NC1(C)C | 80.3 ± 0.6 | -14.0 ± 0.6 |

CC1CN=NO1

| product | barrier (kcal/mol) | reaction energy (kcal/mol) |
|---|---|---|
| CC(C)=O.N#N | 25.1 ± 0.4 | -66.2 ± 0.4 |
| C=[N+]=[N-].CC=O | 25.3 ± 0.4 | 11.6 ± 0.4 |
| C=CC/N=N\O | 71.7 ± 0.5 | 20.4 ± 0.4 |

N[SiH](C=O)C(=O)NO

| product | barrier (kcal/mol) | reaction energy (kcal/mol) |
|---|---|---|
| N[Si@@H]1C(=O)NO[C@@H]1O | 44.6 ± 0.6 | 0.9 ± 0.6 |
| O=C[Si@@H]1N[C@]1(O)NO | 62.4 ± 0.6 | 48.0 ± 0.6 |
| N/[Si](=C/O)C(=O)NO | 63.1 ± 0.6 | 22.4 ± 0.6 |

CCC(C[SiH3])C(O)=C1CC1

| product | barrier (kcal/mol) | reaction energy (kcal/mol) |
|---|---|---|
| C=C.O/C(=C\C[SiH3])C1CC1 | 55.1 ± 0.7 | 16.4 ± 0.7 |
| C=[SiH2].CC/C=C(\O)C1CC1 | 58.3 ± 0.7 | 33.7 ± 0.7 |
| C=C/C=C(\O)C(CC)C[SiH3] | 79.0 ± 2.1 | -17.9 ± 0.7 |
| CCCC[SiH3].O=C=C1CC1 | 93.4 ± 0.7 | 20.3 ± 0.7 |

BC=C.O=C1CC=C1F

| product | barrier (kcal/mol) | reaction energy (kcal/mol) |
|---|---|---|
| C=CBC1(F)CCC1=O | 2.5 ± 0.6 | -36.7 ± 0.6 |
| C=CBOC1CC=C1F | 5.1 ± 0.6 | -50.0 ± 0.6 |
| C=C[BH2-]C(F)(C#[O+])C=C | 29.1 ± 0.6 | 3.5 ± 0.7 |
| BCCC1(F)C=CC1=O | 29.3 ± 0.6 | -25.4 ± 0.6 |
| FC1=C2C[C@@H]1C[C@@H]1[BH2-][O+]21 | 35.9 ± 0.6 | 34.1 ± 0.6 |
| B[C@@H]1COC2=C(F)[C@@H]1C2 | 45.6 ± 0.7 | 36.2 ± 0.7 |
| B[C@@H]1COC2=C(F)[C@H]1C2 | 48.2 ± 0.6 | 36.0 ± 0.6 |

B/C(CNC)=C(/O)Cl

| product | barrier (kcal/mol) | reaction energy (kcal/mol) |
|---|---|---|
| B/C(C[NH2+]C)=C(/[O-])Cl | 1.6 ± 0.6 | -1.3 ± 0.6 |
| [BH2-]=C(C[NH+]=C)C(O)Cl | 47.1 ± 0.6 | 32.8 ± 0.6 |
| BC(=C=O)CNC.Cl | 53.1 ± 0.6 | 7.1 ± 0.6 |
| BCNC/C=C(\O)Cl | 59.8 ± 0.6 | 12.5 ± 0.6 |

FC1OP(Cl)C2=C1CC(=S)O2

| product | barrier (kcal/mol) | reaction energy (kcal/mol) |
|---|---|---|
| FP1OC=C2CC(=S)OC21Cl | 46.6 ± 0.8 | -4.6 ± 0.8 |
| FC1OP(Cl)c2oc(S)cc21 | 50.4 ± 0.8 | -3.3 ± 0.8 |
| Cl.Fc1opc2c1CC(=S)O2 | 54.4 ± 0.8 | 25.7 ± 0.8 |
| O=C1[C@@H](C=C=S)[C@H](F)OP1Cl | 56.7 ± 0.8 | 11.5 ± 0.8 |
| O=C1[C@@H](C=C=S)[C@@H](F)OP1Cl | 57.0 ± 0.8 | 11.8 ± 0.8 |
| Cl.FC1OP=C2OC(=S)C=C21 | 58.0 ± 0.8 | 28.0 ± 0.8 |

O=NC1=NNN1.OCC1(S)C=C1

| product | barrier (kcal/mol) | reaction energy (kcal/mol) |
|---|---|---|
| OC[C@@]1(S)[C@@H]2ON=C3NNN3[C@@H]21 | 11.6 ± 2.2 | -56.9 ± 2.2 |
| [O-]N(SC1(CO)C=C1)C1=[NH+]NN1 | 29.2 ± 2.2 | -12.5 ± 2.2 |
| O/N=C1/N=[NH+]N1.OCC1([S-])C=C1 | 32.2 ± 2.2 | 13.2 ± 2.2 |